Calculated reactions, lowest barriers found (gas phase, electronic energies; products apart; closed-shell steps only; machine-learned potential)

CON1[C@@H](N)[C@@]1(C)Cl

| product | barrier (kJ/mol) | reaction energy (kJ/mol) |
|---|---|---|
| CO/N=C(/C)C=N.Cl | 63 ± 2 | -36 ± 2 |
| CO/N=C(\C)C=N.Cl | 69 ± 3 | -48 ± 2 |
| C/C(Cl)=N/C=N.CO | 140 ± 2 | -148 ± 2 |
| CONC(C)(Cl)C=N | 234 ± 2 | -51 ± 2 |
| C=C(Cl)C(N)NOC | 236 ± 2 | -28 ± 2 |

* * *

C=C=C1NC1(N)O

| product | barrier (kJ/mol) | reaction energy (kJ/mol) |
|---|---|---|
| C=C=C(N)C(N)=O | 54 ± 2 | -211 ± 2 |
| C=C=C([NH-])C(=[NH2+])O | 106 ± 2 | 64 ± 9 |
| C=C=[C-]/[NH+]=C(\N)O | 127 ± 3 | 37 ± 2 |
| C=C=[C-]/[NH+]=C(/N)O | 139 ± 2 | 17 ± 2 |

* * *

CN1CONC(C)(N)C1(C)C

| product | barrier (kJ/mol) | reaction energy (kJ/mol) |
|---|---|---|
| C=C(C)C(C)(N)NOCNC | 291 ± 3 | 66 ± 3 |
| C.CN1CONC(=N)C1(C)C | 407 ± 3 | 53 ± 3 |
| CC(=N)NOCN(C)C(C)C | 412 ± 3 | 29 ± 3 |

* * *

CC1(CN)CCCO1

| product | barrier (kJ/mol) | reaction energy (kJ/mol) |
|---|---|---|
| C=C(CN)CCCO | 276 ± 2 | 61 ± 2 |
| C/C(=C/CCO)CN | 342 ± 2 | 62 ± 2 |
| C=CCC(C)(O)CN | 363 ± 2 | 41 ± 2 |
| CC(CN)CCC=O | 377 ± 9 | 17 ± 2 |
| C=N.CC1CCCO1 | 437 ± 2 | 110 ± 2 |